Easiest reactions found, calculated (gas phase, no zero-point energy; products apart; ±0.02 eV)

C#CC[SiH2]CCOC

| product | barrier (eV) | reaction energy (eV) | kind |
|---|---|---|---|
| C#CC[SiH2]OC.C=C | 1.64 | -0.23 | loss of ethylene |
| C=C=C[SiH2]CCOC | 2.17 | -0.12 | [1,3] shift of a group |